Computed barriers and reaction energies (electronic energies, gas phase; reactants and products apart)

reactant: O=N[CH:1]1[O:2][C:3]1=O
product: O=[C:3]=[O:2].[O-][N+]#[CH:1]
bonds: broken C1–O2, C1–C3
barrier: 10 ± 1 kcal/mol
reaction energy: -45 ± 1 kcal/mol

reactant: O=N[CH:1]1[O:2][C:3]1=O
product: O=N[CH:1]=[O:2].[O+]#[C-:3]
bonds: broken C1–C3, O2–C3
barrier: 25 ± 1 kcal/mol
reaction energy: -14 ± 2 kcal/mol

reactant: C1=NC=[CH:4]O[CH:3]=1.O=C1SN1C(=O)[C:1]#[N:2]
product: O=C1SN1C(=O)[C:1]1=[N:2][C@@H:3]2C#[N+][CH-][C@H:4]1O2
bonds: formed C1–C4, N2–C3
barrier: 26 ± 2 kcal/mol
reaction energy: -12 ± 1 kcal/mol

reactant: C[CH:1](O)N=[C:2]=N.N#CO[C:4](F)=[CH2:3]
product: C/[C:1](O)=N\[C:2](=N)[CH2:3][CH:4](F)OC#N
bonds: broken C1–H5; formed C2–C3, H5–C4
barrier: 36 ± 1 kcal/mol
reaction energy: -44 ± 1 kcal/mol

reactant: C[CH:1](O)N=[C:2]=N.N#CO[C:4](F)=[CH2:3]
product: C/[C:1](O)=N\[C:2](=N)[C:4](F)(OC#N)[CH3:3]
bonds: broken C1–H5; formed C2–C4, H5–C3
barrier: 37 ± 1 kcal/mol
reaction energy: -46 ± 1 kcal/mol

reactant: C[CH:1](O)N=[C:2]=N.N#CO[C:4](F)=[CH2:3]
product: C/[C:1](O)=N/[C:2](=N)[CH2:3][CH:4](F)OC#N
bonds: broken C1–H5; formed C2–C3, H5–C4
barrier: 38 ± 1 kcal/mol
reaction energy: -52 ± 1 kcal/mol

reactant: C=C(F)O[C:4]#[N:5].C[CH:1](N=[C:3]=N)[OH:2]
product: C=C(F)O/[C:4]([OH:2])=[N:5]/[C:3](=N)/N=[CH:1]/C
bonds: broken C1–O2; formed O2–C4, C3–N5
barrier: 40 ± 1 kcal/mol
reaction energy: -41 ± 1 kcal/mol

reactant: C=C(F)O[C:2]#[N:3].CC(N=C=N)[OH:1]
product: C=C(F)O[C:2]([O:1]C(C)N=C=N)=[NH:3]
bonds: broken O1–H4; formed O1–C2, H4–N3
barrier: 44 ± 1 kcal/mol
reaction energy: -30 ± 1 kcal/mol